Calculated reactions (gas phase, no zero-point energy; products apart; from a machine-learned potential)

C[C:1](C)([F:2])[C:3]1(C)OC[SiH2:4]1 → C[C:1](C)=[C:3](C)OC[SiH2:4][F:2] (rearrangement): broken C1–F2, C3–Si4; formed F2–Si4; Ea = 1.09 ± 0.03 eV, energy change -1.79 ± 0.03 eV

CC(C)(F)[C:1]1(C)[O:2][CH2:3][SiH2:4]1 → CC(C)(F)[C:1](C)=[SiH2:4].[O:2]=[CH2:3] (retro-[2+2] cycloaddition): broken C1–O2, C3–Si4; Ea = 2.39 ± 0.09 eV, energy change 1.50 ± 0.03 eV

CC(C)(F)[C:1]1([CH3:2])[SiH2]C[O:3]1 → CC(C)(F)[C:1]([SiH2]C[OH:3])=[CH2:2] (rearrangement): broken C1–O3, C2–H4; formed O3–H4; Ea = 2.59 ± 0.03 eV, energy change -0.28 ± 0.03 eV

C[C:1](C)([F:2])[C:3]1(C)[SiH2]C[O:4]1 → C[C:1]1(C)[C:3](C)([F:2])[SiH2]C[O:4]1 (rearrangement): broken C1–F2, C3–O4; formed C1–O4, F2–C3; Ea = 2.77 ± 0.03 eV, energy change -0.48 ± 0.03 eV

CC(C)(F)[C:1]1(C)[O:2][CH2:3][SiH2:4]1 → CC(C)(F)[C:1](C)=[O:2].[CH2:3]=[SiH2:4] (retro-[2+2] cycloaddition): broken C1–Si4, O2–C3; Ea = 3.21 ± 0.03 eV, energy change 0.90 ± 0.03 eV